Computed reactions and their energies (gas phase, no zero-point energy; relative to separate molecules; products apart, ions in contact; closed-shell steps only; machine-learned potential)

C#CC/C=C/C([O-])OC
1. C#CCC=[CH-].COC=O; ΔE 1.20 ± 0.02 eV  (dissociation)
2. C=CC(C=O)OC.[C-]#C; ΔE 1.16 ± 0.02 eV

CC(=C=C=NN)C=N
1. CC1=C=C([N-]N)[NH+]=C1; ΔE 0.08 ± 0.09 eV  (ring closure (ring of 5))
2. C/C(C=N)=C\[C]N=N; ΔE -0.14 ± 0.02 eV  ([1,4] hydrogen shift)

CC1=C(C)CC(C)(F)P(N)C1
1. CC1=CC(C)=C(C)CP1N.F; ΔE 0.41 ± 0.03 eV  (loss of hydrogen fluoride)
2. CC(C)=C(C)CC(C)(F)P=N; ΔE 1.22 ± 0.03 eV
3. C/C(CP=N)=C(\C)CC(C)F; ΔE 1.08 ± 0.03 eV

CCC(CCl)N(C)C
1. C=C(CC)N(C)C.Cl; ΔE 0.51 ± 0.02 eV  (loss of hydrogen chloride)
2. C/C=C/CCl.CNC; ΔE 0.80 ± 0.03 eV  (loss of dimethylamine)
3. C/C=C/N(C)C.CCl; ΔE 0.81 ± 0.02 eV  (loss of chloromethane)
4. CC(CCCl)N(C)C; ΔE -0.07 ± 0.02 eV

COCC#N.OC(F)[SiH3]
1. COC/C=N/[SiH2]C(O)F; ΔE -1.07 ± 0.03 eV  (addition)
2. COCC(=N)OC(F)[SiH3]; ΔE -0.47 ± 0.03 eV  (addition)
3. COC/C=N/OC(F)[SiH3]; ΔE 1.11 ± 0.03 eV  (addition)

C=C(C#CBr)CC=O
1. C=C(C)C#CBr.[C-]#[O+]; ΔE -0.10 ± 0.02 eV  (loss of carbon monoxide)
2. C=C=C=C(Br)OC=C; ΔE 0.91 ± 0.02 eV  ([3,3] sigmatropic shift)
3. BrC1=C=C2CC(C2)O1; ΔE 1.91 ± 0.02 eV
4. BrC#C[C@@]12CO[C@@H]1C2; ΔE 1.43 ± 0.02 eV
5. BrC1=C=C2COC1C2; ΔE 2.30 ± 0.02 eV

CB(N)O.OCSC1CO1
1. C[B-]1(O)[NH2+]C(SCO)CO1; ΔE -1.21 ± 0.03 eV
2. CCC(OB(N)O)SCO; ΔE -2.62 ± 0.03 eV

CC[C@@H]1CCB[C@H]1CCO
1. BCC/C(=C/CCO)CC; ΔE 1.07 ± 0.03 eV
2. C=B[C@@H](CCO)[C@@H](C)CC; ΔE 1.24 ± 0.03 eV
3. CC.OCCC1=CCCB1; ΔE 0.56 ± 0.03 eV  (loss of ethane)
4. C=O.CC[C@@H]1CCB[C@H]1C; ΔE 0.77 ± 0.03 eV  (loss of formaldehyde)
5. CCB/C(=C/CC)CCO; ΔE 0.43 ± 0.03 eV

CC#CP1CC(=C=O)N1
1. CC1=C=P2=[NH+]C(=C1[O-])C2; ΔE 0.84 ± 0.03 eV  (ring closure (ring of 6))
2. C=C1NP=C=C(C)C1=O; ΔE -0.73 ± 0.03 eV  ([3,3] sigmatropic shift)
3. C=C1NP2=C(C)C=2C1=O; ΔE -0.86 ± 0.03 eV
4. C=C=C=PCC(N)=C=O; ΔE 0.41 ± 0.03 eV

C[C@]1(O)[C@@H]2C[C@@H]2[C@@H]1OF
1. C[C@@]1(O)O[C@@H](F)[C@H]2C[C@H]21; ΔE -4.42 ± 0.03 eV

[O-]C(F)/C=C/CCO
1. O[CH-]C/C=C/C(O)F; ΔE 2.22 ± 0.02 eV  ([1,6] hydrogen shift)
2. OC[CH-]/C=C/C(O)F; ΔE 0.63 ± 0.03 eV  ([1,5] hydrogen shift)

CC(=S)C(C)(C)C(C)S
1. C[C@@H]1S[C@@](C)(S)C1(C)C; ΔE -0.15 ± 0.03 eV
2. C=CS.CC(C)=C(C)S; ΔE 1.10 ± 0.03 eV
3. CC(=S)C(C)C.CC=S; ΔE 0.90 ± 0.03 eV
4. CC(=S)C(C)(S)C(C)C; ΔE 0.00 ± 0.03 eV